Loss of isocyanic acid, calculated (electronic energies, gas phase; products apart; closed-shell steps only; ±0.03 eV)

barrier, reaction energy in eV
C=C[C@H]1OCC[C@H]1OC#N>>C=CC1C=CCO1.N=C=O  1.43  -0.32
COC(=S)CC(N)=O>>C=C(S)OC.N=C=O  2.21  +1.33
NC(=O)CC(=S)OCCl>>C=C(S)OCCl.N=C=O  2.23  +1.34
NC(=O)OC(Cl)CBr>>N=C=O.OC(Cl)CBr  2.37  +0.89
CC(C)(C)COC(=S)CC(N)=O>>CC(=S)OCC(C)(C)C.N=C=O  3.53  +0.65
C/C(N)=C(\C)CC(N)=O>>CC(C)=C(C)N.N=C=O  3.73  +0.83
NC(=O)COC(=S)CC(F)(F)F>>COC(=S)CC(F)(F)F.N=C=O  3.87  +0.71
COCC(=S)OCC(N)=O>>COCC(=S)OC.N=C=O  3.90  +0.71
CC(=S)OCC(N)=O>>COC(C)=S.N=C=O  3.91  +0.68
CC1(C(N)=O)CCO1>>CC1CCO1.N=C=O  4.06  +0.93